Loss of nitrogen, calculated (electronic energies, gas phase; products apart; machine-learned potential, ±0.6 kcal/mol)

barrier, reaction energy in kcal/mol
- CCCC/N=N\C(F)=C=C=O → CCCCC(=O)C#CF.N#N: 48, -43
- CNCCC(=C=S)N=N → CNCCC#CS.N#N: 10, -40
- N=NSC1CNOC1 → N#N.SC1CNOC1: 15, -55
- CC(N)C(=N)N=N → CC(N)[C]N.N#N: 25, -18